Calculated reactions, lowest barriers found (electronic energies, gas phase; relative to separate molecules)

Reactant: NC(=C=S)CCl.O=C/C=C/CS
Product: N/C(CCl)=C1\OC=CC(CS)S1
Barrier: 71 ± 4 kJ/mol
Reaction energy: -139 ± 4 kJ/mol

Reactant: NC(=C=S)CCl.O=C/C=C/CS
Product: O/C=C\C(CS)NC(=C=S)CCl
Barrier: 73 ± 4 kJ/mol
Reaction energy: -48 ± 4 kJ/mol

Reactant: NC(=C=S)CCl.O=C/C=C/CS
Product: [NH2+]=C(CCl)[C@@]1([S-])O[C@@H]1/C=C/CS
Barrier: 100 ± 4 kJ/mol
Reaction energy: 8 ± 4 kJ/mol

Reactant: NC(=C=S)CCl.O=C/C=C/CS
Product: OC(/C=C/CS)NC(=C=S)CCl
Barrier: 151 ± 4 kJ/mol
Reaction energy: -44 ± 4 kJ/mol

Reactant: CBP(C)C(C)=C=C(C)P
Product: CB1P(C)C(C)=CC1(C)P
Barrier: 159 ± 3 kJ/mol
Reaction energy: -157 ± 3 kJ/mol

Reactant: CBP(C)C(C)=C=C(C)P
Product: CBP(C)/C(C)=C\C(C)=P
Barrier: 194 ± 3 kJ/mol
Reaction energy: -45 ± 3 kJ/mol

Reactant: O=N[C@@]12CO[C@@H]1C2
Product: C=C(CC=O)N=O
Barrier: 66 ± 9 kJ/mol
Reaction energy: -141 ± 2 kJ/mol

Reactant: O=N[C@@]12CO[C@@H]1C2
Product: O=NCC1=COC1
Barrier: 239 ± 9 kJ/mol
Reaction energy: -21 ± 2 kJ/mol

Reactant: O=N[C@@]12CO[C@@H]1C2
Product: C=C1COC1N=O
Barrier: 245 ± 9 kJ/mol
Reaction energy: -35 ± 2 kJ/mol